Calculated reactions, lowest barriers found (gas phase, electronic energies; relative to separate molecules; products apart, ions in contact; from a machine-learned potential)

Reactions of C#[N+][O-].C=C(C)CC(=O)O

| product | barrier (kcal/mol) | reaction energy (kcal/mol) | kind |
|---|---|---|---|
| CC1(CC(=O)O)CC=NO1 | 12 ± 1 | -48 ± 1 | [3+2] cycloaddition |
| CC1(CC(=O)O)C=NOC1 | 16 ± 1 | -44 ± 1 | [3+2] cycloaddition |
| C#N.CC1(CC(=O)O)CO1 | 50 ± 1 | -39 ± 1 |  |


Reactions of C#[N+][O-].C=C(C)C1CC1

| product | barrier (kcal/mol) | reaction energy (kcal/mol) | kind |
|---|---|---|---|
| CC1(C2CC2)CC=NO1 | 12 ± 1 | -49 ± 1 | [3+2] cycloaddition |
| C=C(C[N+](=C)[O-])C1CC1 | 42 ± 1 | -19 ± 1 | addition |


Reactions of C#[N+][O-].C/C=C/SC

| product | barrier (kcal/mol) | reaction energy (kcal/mol) | kind |
|---|---|---|---|
| CS[C@H]1ON=C[C@@H]1C | 12 ± 1 | -45 ± 1 | [3+2] cycloaddition |
| C/C=C/[S+](C)/C=N\[O-] | 17 ± 1 | 10 ± 1 | addition |
| CS/C=C/C/C=N\O | 49 ± 1 | -31 ± 1 | addition |
| [CH]N(O)C(C=C)SC | 54 ± 1 | 14 ± 1 | addition |
| [CH]N1O[C@H](C)[C@H]1SC | 57 ± 1 | 17 ± 1 | [2+2] cycloaddition |


Reactions of C#[N+][O-].C=CC

| product | barrier (kcal/mol) | reaction energy (kcal/mol) | kind |
|---|---|---|---|
| CC1CC=NO1 | 12 ± 1 | -47 ± 1 | [3+2] cycloaddition |
| C=CC[N+](=C)[O-] | 41 ± 1 | -18 ± 1 | addition |
| C=CC/C=N\O | 49 ± 1 | -32 ± 1 | addition |


Reactions of C#[N+][O-].C=CC(=C)C

| product | barrier (kcal/mol) | reaction energy (kcal/mol) | kind |
|---|---|---|---|
| C=CC1(C)CC=NO1 | 12 ± 1 | -43 ± 1 | [3+2] cycloaddition |
| C=C(C)C1CC=NO1 | 13 ± 1 | -43 ± 1 | [3+2] cycloaddition |
| C=C(C)C1C=NOC1 | 14 ± 1 | -41 ± 1 | [3+2] cycloaddition |
| C=CC(=C)C[N+](=C)[O-] | 43 ± 1 | -17 ± 1 | addition |
| C=CC(=C)C/C=N\O | 48 ± 1 | -33 ± 1 | addition |


Reactions of C#[N+][O-].C/C=C/N

| product | barrier (kcal/mol) | reaction energy (kcal/mol) | kind |
|---|---|---|---|
| C[C@H]1C=NO[C@@H]1N | 11 ± 1 | -49 ± 1 | [3+2] cycloaddition |
| CC(C=N)/C=N\O | 12 ± 1 | -36 ± 1 | addition |
| C/C=C/N/C=N\O | 17 ± 1 | -33 ± 1 | addition |
| C=[N+]([O-])C(C)C=N | 33 ± 1 | -23 ± 1 | addition |
| C/C=C/[NH-].C=[N+]=O | 38 ± 2 | 27 ± 2 | hydrogen transfer between molecules |
| N/C=C/C/C=N\O | 47 ± 1 | -33 ± 1 | addition |


Reactions of C#[N+][O-].C/C=C/C(C)=O

| product | barrier (kcal/mol) | reaction energy (kcal/mol) | kind |
|---|---|---|---|
| CC(=O)[C@H]1C=NO[C@@H]1C | 11 ± 1 | -43 ± 1 | [3+2] cycloaddition |
| CC(=O)[C@H]1ON=C[C@@H]1C | 13 ± 1 | -43 ± 1 | [3+2] cycloaddition |
| C/C=C/C1(C)OC=NO1 | 27 ± 1 | -32 ± 1 | [3+2] cycloaddition |
| CC1=CC(C)[N+]([O-])=CO1 | 34 ± 1 | -22 ± 1 | [4+2] cycloaddition |
| C=CC(C(C)=O)[N+](=C)[O-] | 40 ± 1 | -13 ± 1 | addition |
| [CH]N1O[C@H](C)[C@H]1C(C)=O | 50 ± 1 | 20 ± 1 | [2+2] cycloaddition |


Reactions of C#CC(=C)C.C#[N+][O-]

| product | barrier (kcal/mol) | reaction energy (kcal/mol) | kind |
|---|---|---|---|
| C=C(C)c1ccno1 | 13 ± 1 | -82 ± 1 | [3+2] cycloaddition |
| C#CC1(C)C=NOC1 | 16 ± 1 | -40 ± 1 | [3+2] cycloaddition |
| C=NOC#CC(=C)C | 40 ± 1 | -13 ± 1 | addition |


Reactions of C#[N+][O-].C=C(C)c1ccccc1

| product | barrier (kcal/mol) | reaction energy (kcal/mol) | kind |
|---|---|---|---|
| CC1(c2ccccc2)CC=NO1 | 12 ± 1 | -46 ± 1 | [3+2] cycloaddition |
| C=C(C)[C@]12C=CC=C[C@H]1C=NO2 | 20 ± 1 | -11 ± 1 | [3+2] cycloaddition |
| C=C(C)[C@@]12C=C[C@@H](C=C1)C=[N+]2[O-] | 37 ± 1 | 14 ± 1 | [4+2] cycloaddition |
| C=C(C)[C@@]12C=C[C@@H](C=C1)[N+]([O-])=C2 | 44 ± 2 | 14 ± 1 | [4+2] cycloaddition |


Reactions of C#[N+][O-].C/C=C/OC

| product | barrier (kcal/mol) | reaction energy (kcal/mol) | kind |
|---|---|---|---|
| CO[C@H]1C=NO[C@@H]1C | 16 ± 1 | -43 ± 1 | [3+2] cycloaddition |
| C=CC(OC)[N+](=C)[O-] | 37 ± 1 | -18 ± 1 | addition |
| CCC(C#[N+][O-])OC | 37 ± 1 | -24 ± 1 | addition |
| CO/C=C/C/C=N\O | 50 ± 1 | -30 ± 1 | addition |


Reactions of C#[N+][O-].C/C=C\NC(C)=O

| product | barrier (kcal/mol) | reaction energy (kcal/mol) | kind |
|---|---|---|---|
| CC(=O)N[C@H]1C=NO[C@H]1C | 13 ± 1 | -44 ± 1 | [3+2] cycloaddition |


Reactions of C/C=C/c1ccc(C#N)cc1.c1ccoc1

| product | barrier (kcal/mol) | reaction energy (kcal/mol) | kind |
|---|---|---|---|
| C/C=C/[C@@]12C=C[C@@](C#N)(C=C1)[C@H]1OC=C[C@H]12 | 42 ± 1 | 21 ± 1 | [4+2] cycloaddition |